Isomers, calculated energies in kJ/mol (gas phase, electronic energies; best shapes found)

C=C(C)CSC(C)=O  0
C=C1COC(C)(S)C1  52 ± 2
C=C(C)COC(C)=S  55 ± 2

---

C=C(C=O)CCl  0
C=C1COC1Cl  100 ± 2
ClCC1=COC1  118 ± 2

---

FC(F)=NC#CCBr  0
C=C=C(Br)N=C(F)F  3 ± 2
FCC#C/N=C(/F)Br  30 ± 2
C=C=C(F)/N=C(/F)Br  31 ± 2
C=C=C=NC(F)(F)Br  36 ± 2

---

N[C@@H](N=O)[Si@](N)(O)C=O  0
N[C@@H](N=O)[Si@@](N)(O)C=O  3 ± 3
N[C@@H](N=O)[Si@]1(N)O[C@@H]1O  124 ± 3

---

CC(=O)SCC(F)(F)F  0
CC(=S)OCC(F)(F)F  59 ± 3
CC(=S)OC(F)(F)CF  107 ± 3
C=C(S)OCC(F)(F)F  134 ± 3

---

C#C[Si](C)(C)OC  0
CC#C[SiH](C)OC  26 ± 2
CO[Si]1(C)C=C1C  61 ± 2
C=C/C=[Si](/C)OC  99 ± 2
C=[Si](/C=C/C)OC  106 ± 2
C=C(C)[Si](=C)OC  119 ± 2

---

C=C=CC(=S)OCCO  0
C#CCC1(S)OCCO1  6 ± 3
C#CCC(=S)OCCO  8 ± 3
C#C/C=C(/S)OCCO  55 ± 3
C#CCC1OCCOS1  73 ± 3
OCCOC1C=C=CS1  182 ± 9

---

C=C/C(CC)=C(/C)C=P  0
C=C[C@@]1(CC)P2C[C@@]21C  3 ± 3
C=C=C(CC)C1(C)CP1  57 ± 3
C=C=C(CC)C(=C)CP  60 ± 3
C#C/C(CC)=C(/C)CP  61 ± 3
C=C=C(CC)/C(C)=C\P  64 ± 3

---

C[C@@H]1[C@H](Br)OC[C@@H]1O  0
C[C@@H]1COC[C@]1(O)Br  2 ± 2
C[C@@]1(Br)COC[C@@H]1O  3 ± 2
COCC(C)(Br)C=O  43 ± 2
CC(Br)COCC=O  48 ± 2

---

C[C@@]1(O)COC(=S)[C@@H]1CF  0
CC(=O)COC(=S)CCF  28 ± 3
O=C(CO)CC(=S)CCF  48 ± 3
C/C(O)=C\OC(=S)CCF  79 ± 3
C=C(C)OSC(=O)CCF  96 ± 3
CC1=COC(CCF)SO1  127 ± 3
CC1CO/C(=C/CF)SO1  146 ± 3